Easiest reactions found, calculated (gas phase, no zero-point energy; products apart)

CC(N)C(=O)N=O
  CC=N.O=C=NO   barrier 24 ± 2 kcal/mol; reaction energy 5 ± 2 kcal/mol
  C=CN.O=C=NO   barrier 30 ± 2 kcal/mol; reaction energy 8 ± 2 kcal/mol
  CC(N)[N+]([O-])=C=O   barrier 31 ± 2 kcal/mol; reaction energy 13 ± 2 kcal/mol
  CC(=[NH2+])/C([O-])=N\O   barrier 35 ± 2 kcal/mol; reaction energy -3 ± 2 kcal/mol
  C[C@H]1N[C@]1(O)N=O   barrier 59 ± 2 kcal/mol; reaction energy 12 ± 2 kcal/mol
  C[C@H]1N[C@@]1(O)N=O   barrier 60 ± 2 kcal/mol; reaction energy 13 ± 2 kcal/mol
  C/C(N)=C(\O)N=O   barrier 66 ± 2 kcal/mol; reaction energy -13 ± 2 kcal/mol


C[C@H]1[C@H]2O[C@H]2[C@@]1(O)Cl
  C[C@@H]1C(=O)[C@@H]2O[C@@H]21.Cl   barrier 37 ± 1 kcal/mol; reaction energy 9 ± 1 kcal/mol
  C[C@H]1[C@H](C=O)[C@@]1(O)Cl   barrier 50 ± 1 kcal/mol; reaction energy -18 ± 1 kcal/mol
  C[C@H](C(=O)Cl)[C@@H]1CO1   barrier 67 ± 2 kcal/mol; reaction energy -21 ± 1 kcal/mol


COC12CCCC=C1[SiH2]2
  C1CCC2=C(C1)[SiH2]2.C=O   barrier 45 ± 1 kcal/mol; reaction energy 1 ± 1 kcal/mol
  C1=CC2=C(CC1)[SiH2]2.CO   barrier 60 ± 1 kcal/mol; reaction energy 7 ± 1 kcal/mol
  C=C.C=CC1=C(OC)[SiH2]1   barrier 62 ± 1 kcal/mol; reaction energy 31 ± 1 kcal/mol
  C1=C2[SiH2]C2=CCC1.CO   barrier 70 ± 1 kcal/mol; reaction energy 21 ± 1 kcal/mol